Addition, calculated (gas phase, no zero-point energy; relative to separate molecules; closed-shell steps only; ±0.7 kcal/mol)

barrier, reaction energy in kcal/mol
- C=NCc1ccncc1.Cl → ClCNCc1ccncc1: 9, -19
- C/N=C/S.O=CO → CNC(S)OC=O: 12, -8
- C#[N+][O-].C/N=C\C(N)=O → C/N=C\C(=N)O/C=N\O: 13, -12
- C1=CC12NCO2.COC=C(N)N → CO[C@H](C(=N)N)[C@H]1C[C@]12NCO2: 13, -52
- C=NCBr.C=P → PCC/N=C\Br: 18, -29
- C#[N+][O-].C=NCS(C)=O → C=NCS(C)(=O)=CN=O: 20, 7
- C/N=C\N.C=P → C=NC(N)CP: 27, -15
- C=NCc1ccc(Cl)cc1.F → FCNCc1ccc(Cl)cc1: 27, -15
- C/N=C/CC(=O)O.C=P → C/N=C/CC(=O)OCP: 30, -12
- C=NCOC(C)=O.CS → CSCNCOC(C)=O: 32, -19
- C#N.CC/C=N/C → C/C=C\N(C)C=N: 35, -11
- C=NCC(=O)OC.CC(=O)O → C=C(O)OCNCC(=O)OC: 35, 8
- C#N.C/N=C/CN → CN(C=N)/C=C/N: 36, -14
- C/N=C/N(C)C.C1=CCC=C1 → C=N[C@H]([C@@H]1C=CCC1)N(C)C: 38, -8
- C=NCC(=C)C.F → C=NCC(C)(C)F: 39, -18
- C/N=C/OC.C=CO → C=NC(CCO)OC: 42, -11
- C=NCC(=O)OC.CC(=O)O → COC(=O)/C=N/CC(C)(O)O: 42, -4
- C=NCC(=C)C.c1ccncc1 → C=C(C)/C=N/CC1C=CN=CC1: 45, 0
- C#N.C/N=C\C=O → CN(C=N)C=C=O: 46, -10
- C/N=C/OC(F)(F)F.O=CO → C=NC(OCO)OC(F)(F)F: 51, 11
- C=NCc1cccs1.CN → C=NC[C@H]1SC=C[C@@H]1NC: 60, 0
- C/N=C\c1ccco1.O → C/N=C\C1(O)CC=CO1: 64, 3
- C=NCN(C)C.c1ccoc1 → CN(C)C/N=C\C1CC=CO1: 67, -7
- C/N=C\C1CO1.c1ccncc1 → C1=C[C@H](C/N=C\[C@@H]2CO2)C=NC1: 73, 9
- C=NCC(C)C.c1c[nH]cn1 → C=NC[C@H](C)C[C@@H]1N=CCN1: 76, 6